Calculated reactions (electronic energies, gas phase; reactants and products apart; closed-shell steps only; from a machine-learned potential)

reactant: FCC(Cl)[SiH3:3].N=[C:2]=C(N)[BH2:1]
product: N=[CH:2]C(=[NH2+])[BH2-:1][SiH2:3]C(Cl)CF
bonds: broken Si3–H4; formed B1–Si3, C2–H4
barrier: 23.5 ± 0.8 kcal/mol
reaction energy: -36.6 ± 0.7 kcal/mol

* * *

reactant: C[c:1]1[nH]c(=O)s[cH:2]1.N(=[O:3])[OH:4]
product: C[C:1]1([O:3]N=[O:4])NC(=O)S[CH2:2]1
bonds: broken O4–H5; formed C1–O3, C2–H5
barrier: 26.4 ± 0.7 kcal/mol
reaction energy: -9.3 ± 0.7 kcal/mol

reactant: C[c:1]1[nH]c(=O)s[cH:2]1.N(=[O:3])[OH:4]
product: C[C@@H:1]1NC(=O)S[C@H:2]1[O:3]N=[O:4]
bonds: broken O4–H5; formed C1–H5, C2–O3
barrier: 44.8 ± 0.7 kcal/mol
reaction energy: -5.2 ± 0.7 kcal/mol

* * *

reactant: CC(OC[NH2:3])[CH:1]=[NH:2]
product: C[C@@H]1OC[NH:3][C@H:1]1[NH2:2]
bonds: broken N3–H4; formed C1–N3, N2–H4
barrier: 48.0 ± 0.5 kcal/mol
reaction energy: -10.9 ± 0.5 kcal/mol

reactant: CC(OC[NH2:3])[CH:1]=[NH:2]
product: C[C@@H]1OC[NH:3][C@@H:1]1[NH2:2]
bonds: broken N3–H4; formed C1–N3, N2–H4
barrier: 48.7 ± 0.5 kcal/mol
reaction energy: -9.0 ± 0.5 kcal/mol

reactant: C[CH:1](C=[NH:2])[O:3][CH2:4]N
product: C/[CH:1]=C/[NH2:2].N[CH:4]=[O:3]
bonds: broken C1–O3, C4–H5; formed N2–H5
barrier: 51.8 ± 0.5 kcal/mol
reaction energy: -7.8 ± 0.5 kcal/mol

reactant: CC(C=N)[O:1][CH2:2][NH2:3]
product: CC(C=N)[OH:1].[CH2:2]=[NH:3]
bonds: broken O1–C2, N3–H4; formed O1–H4
barrier: 54.6 ± 0.5 kcal/mol
reaction energy: 15.7 ± 0.5 kcal/mol

reactant: C[CH:1](C=N)[O:2][CH2:3]N
product: C[C:1](C=N)=[O:2].N[CH3:3]
bonds: broken C1–H4, O2–C3; formed C3–H4
barrier: 64.1 ± 0.5 kcal/mol
reaction energy: 6.7 ± 0.5 kcal/mol

reactant: C[CH:1]([CH:2]=N)[O:3]CN
product: C[CH:1]=[C:2]=N.NC[OH:3]
bonds: broken C1–O3, C2–H4; formed O3–H4
barrier: 88.1 ± 0.5 kcal/mol
reaction energy: 22.4 ± 0.5 kcal/mol

* * *

reactant: CC[N:1]1C(C)C(=N)C[N:2]1[CH3:3]
product: CC[NH:1]C(C)C(=N)C[N:2]=[CH2:3]
bonds: broken N1–N2, C3–H4; formed N1–H4
barrier: 65.6 ± 0.7 kcal/mol
reaction energy: -9.2 ± 0.7 kcal/mol

reactant: CC1C(=N)C[N:3](C)[N:2]1[CH2:1]C
product: CC(C(=N)C[NH:3]C)/[N:2]=[CH:1]/C
bonds: broken C1–H4, N2–N3; formed N3–H4
barrier: 67.0 ± 0.7 kcal/mol
reaction energy: -13.4 ± 0.7 kcal/mol

* * *

reactant: C#CC#CC(N=[CH2:2])=[C:1]=C
product: C#CC#CC1=N[CH2:2][C:1]1=C
bonds: formed C1–C2
barrier: 31.4 ± 0.6 kcal/mol
reaction energy: -9.9 ± 0.6 kcal/mol

reactant: C#C[C:1]#C[C:2](=C=C)[N:3]=[CH2:4]
product: C#C[CH:1]=C=[C:2]=C=C.[N:3]#[CH:4]
bonds: broken C2–N3, C4–H5; formed C1–H5
barrier: 51.2 ± 0.7 kcal/mol
reaction energy: 9.7 ± 0.6 kcal/mol

reactant: C=C=C([C:2]#CC#[CH:1])[N:3]=[CH2:4]
product: C=C=C1[C:2]2=C=C=[CH:1][CH2:4][N:3]12
bonds: formed C1–C4, C2–N3
barrier: 72.9 ± 0.6 kcal/mol
reaction energy: 71.3 ± 0.6 kcal/mol

* * *

reactant: CCC(=[S:1])[C:2](C)(C)[CH:3](C)[OH:4]
product: CCC([SH:1])=[C:2](C)C.C[CH:3]=[O:4]
bonds: broken C2–C3, O4–H5; formed S1–H5
barrier: 34.0 ± 0.7 kcal/mol
reaction energy: 15.2 ± 0.7 kcal/mol

reactant: CC(O)C(C)(C)C([CH2:1]C)=[S:2]
product: CC(O)C(C)(C)/C(=[CH:1]/C)[SH:2]
bonds: broken C1–H3; formed S2–H3
barrier: 60.8 ± 0.7 kcal/mol
reaction energy: 2.8 ± 0.7 kcal/mol

reactant: CCC(=S)C(C)(C)[CH:1]([CH3:2])[OH:3]
product: CCC(=S)C(C)(C)[CH:1]=[CH2:2].[OH2:3]
bonds: broken C1–O3, C2–H4; formed O3–H4
barrier: 71.9 ± 0.7 kcal/mol
reaction energy: 15.5 ± 0.7 kcal/mol

reactant: CCC(=S)C(C)(C)[CH:1]([CH3:2])[OH:3]
product: CCC(=S)C(C)(C)[CH:1]=[O:3].[CH4:2]
bonds: broken C1–C2, O3–H4; formed C2–H4
barrier: 91.6 ± 0.7 kcal/mol
reaction energy: 11.3 ± 0.7 kcal/mol

* * *

reactant: CC1=N[CH:4]=[C:3]=C1.N#C[CH:2]=C=[CH:1]N
product: CC1=N[C@H:4]([C@@H:1](N)C#[C:2]C#N)[CH:3]=C1
bonds: broken C2–H5; formed C1–C4, H5–C3
barrier: 7.6 ± 2.2 kcal/mol
reaction energy: -93.2 ± 2.2 kcal/mol

* * *

reactant: C/C=C/[CH:1]=C(\C)N[SH:2]
product: C/C=C/[CH2:1]/C(C)=[NH+]\[S-:2]
bonds: broken S2–H3; formed C1–H3
barrier: 29.4 ± 0.6 kcal/mol
reaction energy: 0.2 ± 0.6 kcal/mol

reactant: C/[CH:1]=C/C=[C:2](/NS)[CH3:3]
product: C[C@H:1]1C=C[C@@H:2](NS)[CH2:3]1
bonds: broken C3–H4; formed C1–C3, C2–H4
barrier: 79.2 ± 0.6 kcal/mol
reaction energy: -7.4 ± 0.6 kcal/mol